Calculated reactions and barriers (electronic energies, gas phase; relative to separate molecules; products in contact)

reactant: C/C(C(C)F)=[C:1]1/C(O)=C[CH2:2]1
product: CC(C(C)F)=[C:1]=C(O)C=[CH2:2]
bonds: broken C1-C2
barrier: 44.2 ± 0.7 kcal/mol
reaction energy: 9.3 ± 0.7 kcal/mol

reactant: C/C(C(C)F)=[C:1]1\CC=[C:2]1[OH:3]
product: C/C(C(C)F)=[CH:1]\CC=[C:2]=[O:3]
bonds: broken C1-C2, O3-H4; formed C1-H4
barrier: 79.8 ± 0.7 kcal/mol
reaction energy: -7.3 ± 0.7 kcal/mol

reactant: C/C(=C1\C[CH:1]=C1O)[CH:2](C)F
product: C/C(C1=C(O)[CH2:1]C1)=[C:2](/C)F
bonds: broken C2-H3; formed C1-H3
barrier: 82.5 ± 0.7 kcal/mol
reaction energy: -0.7 ± 0.7 kcal/mol

reactant: CC(F)/[C:1](C)=[C:2]1/[CH2:3]C=[C:4]1O
product: C[C@@H](F)[C@:1]1(C)[C@H:2]2[CH:3]=C[C@@:4]12O
bonds: broken C3-H5; formed C1-C4, C2-H5
barrier: 83.8 ± 2.1 kcal/mol
reaction energy: 28.6 ± 0.7 kcal/mol

reactant: CC(F)/[C:1](C)=C1\C(O)=C[CH2:2]1
product: C[C@@H](F)[C@@H:1](C)C1=[CH:2]C=C1O
bonds: broken C2-H3; formed C1-H3
barrier: 90.7 ± 0.7 kcal/mol
reaction energy: 36.0 ± 0.7 kcal/mol

---

reactant: CC(F)[O:2][Cl:3].CN(CS)[S:1]N
product: CC(F)[O:2][S+:1](N)N(C)CS.[Cl-:3]
bonds: broken O2-Cl3; formed S1-O2
barrier: 22.3 ± 0.8 kcal/mol
reaction energy: -22.0 ± 0.8 kcal/mol

reactant: CC(F)[O:2][Cl:3].CN(CS)[S:1]N
product: CC(F)[O-:2].CN(CS)[S+:1](N)[Cl:3]
bonds: broken O2-Cl3; formed S1-Cl3
barrier: 44.8 ± 2.1 kcal/mol
reaction energy: 23.6 ± 2.1 kcal/mol